Isomers, calculated energies in kcal/mol (gas phase, electronic energies; best shapes found; ±0.6 kcal/mol)

| isomer | energy |
|---|---|
| CC1=CP(C)CCC1 | 0 |
| CC/C=C(C)\C=P\C | 21 |
| CC/C=C(C)\C=P/C | 23 |
| C=CP(C)CC(=C)C | 24 |
| C=CC/C(C)=C\PC | 27 |
| C=CCC(C)/C=P/C | 28 |